Addition, calculated barrier and reaction energy (electronic energies, gas phase; relative to separate molecules; closed-shell steps only; ±0.8 kcal/mol)

barrier, reaction energy in kcal/mol
- C=C(Cl)C(C)F.CC(S)/C=C/O → C/C(S)=C\[C@@H](O)C[C@H](Cl)[C@H](C)F: 41.0, -26.0
- C/C(Br)=C/O.C=N[Si](C)(N)S → C[C@@](Br)(C=O)CN[Si@](C)(N)S: 10.8, -34.1
- NOCOC=O.SC1N=N1 → NOCOC(O)N1N=C1S: 54.8, 10.9
- C=C(Cl)C(=O)Cl.O/N=C(/F)Cl → C[C@@](Cl)(C(=O)Cl)[C@](F)(Cl)N=O: 42.0, -5.4
- N#CN(S)C#N.S=C1CC=C1S → N#CN(S)/C=N/C1(S)C=CC1=S: 40.5, -17.6
- CO/C=C/CO.OCN=C=S → COCC(CO)OCN=C=S: 62.7, -12.2
- CC1=C(S)CS1.S=C=C1COO1 → CC1=C([SH+]/C([S-])=C2\COO2)CS1: 5.0, 1.2
- O=COC1CC1.ONC(S)PCl → ON[C@@H](S)P(Cl)[C@@H](O)OC1CC1: 43.7, -2.7
- C=C(P)C1=CC1.CN(C)C(=O)F → CN(C)C(O)(F)CC(=P)C1=CC1: 38.8, 2.0
- CCOC1=CON1C.F[C@@H]1C[C@H]1S → CCO[C@]1(S[C@@H]2C[C@H]2F)CON1C: 20.0, -27.6
- CB/C=C(/N)O.CCOC1SS1 → CBC[C@@](N)(O)[C@@H](C)OC1SS1: 79.1, -7.4
- C=C(Cl)C(C)F.CC(S)/C=C/O → C/C(F)=C(/Cl)C[C@@H](CO)[C@@H](C)S: 39.4, -20.5
- C/N=C/C1=CC1.O=NSC1CN1 → C/N=C/[C@@H]1C[C@H]1N1C[C@@H]1SN=O: 69.4, -45.9
- C/C=C(/Cl)N=O.O=C=C1OCP1 → C/C=C(/Cl)NOC(=O)C1=PCO1: 12.8, -54.8
- CC(=S)NO.N#CS/C=C\Br → C=C(NO)SC(=N)S/C=C\Br: 35.5, 7.4